Calculated reaction energies (electronic energies, gas phase; relative to separate molecules; products apart, ions in contact; closed-shell steps only)

Reactions of O=C1CCC12CN2
* C=[NH+]C1=C([O-])CC1, reaction energy 8.9 ± 0.5 kcal/mol
* C=NC1=C(O)CC1, reaction energy 0.3 ± 0.5 kcal/mol
* O=C=CCC1CN1, reaction energy 3.9 ± 0.5 kcal/mol
* OC1=CCC12CN2, reaction energy 17.2 ± 0.5 kcal/mol
* CCC(=O)C1=NC1, reaction energy 5.7 ± 0.5 kcal/mol
Reactions of CSNCC(=O)O
* C=S.NCC(=O)O, reaction energy 16.4 ± 0.5 kcal/mol
* CSNC=C(O)O, reaction energy 23.6 ± 0.5 kcal/mol
* CS.N=CC(=O)O, reaction energy 11.0 ± 0.5 kcal/mol
* CSN1CC1(O)O, reaction energy 36.6 ± 0.5 kcal/mol
* C.O=C(O)/C=[NH+]/[S-], reaction energy 16.6 ± 0.5 kcal/mol
* C[S-].[NH2+]=CC(=O)O, reaction energy 28.3 ± 0.5 kcal/mol
* C=NSC.O.[C-]#[O+], reaction energy 32.1 ± 0.5 kcal/mol
* CNSC.O=C=O, reaction energy -3.9 ± 0.5 kcal/mol
* CSNC=C=O.O, reaction energy 43.5 ± 0.5 kcal/mol
* OC1(O)CNSC1, reaction energy 7.6 ± 0.5 kcal/mol
Reactions of CC(OO)C(=O)O
* CC1OOC1(O)O, reaction energy 19.7 ± 0.3 kcal/mol
* CC1OOC1=O.O, reaction energy 19.7 ± 0.3 kcal/mol
* CCOO.O=C=O, reaction energy -3.1 ± 0.3 kcal/mol
Reactions of CCNC(=N)N.PC1CCN=N1
* CCNC(N)(N)N1N=CCC1P, reaction energy -7.5 ± 0.8 kcal/mol
* CCNC(=N)NN1NCCC1P, reaction energy 13.4 ± 0.8 kcal/mol
* CCN[C@H](N)NP[C@H]1CCN=N1, reaction energy -8.4 ± 0.8 kcal/mol
* CCNC=N.NPC1CCN=N1, reaction energy -4.6 ± 0.8 kcal/mol